[R]C=C(C)[O-] ([1,3] hydrogen shift): computed barriers against R (gas phase, no zero-point energy; closed-shell steps only; lowest routes found; from a machine-learned potential)

R = 4-chlorophenyl: C/C([O-])=C/c1ccc(Cl)cc1 → C=C(O)[CH-]c1ccc(Cl)cc1

barrier, reaction energy (kcal/mol)
trifluoromethoxy: 50.8 ± 0.6, +31.9 ± 0.6
2-oxopropyl: 52.1 ± 0.3, +34.2 ± 0.3
aminomethyl: 50.9 ± 0.4, +32.1 ± 0.4
cyanomethyl: 52.0 ± 0.5, +33.6 ± 0.5
4-aminophenyl: 53.0 ± 0.8, +29.0 ± 0.8
isopropenyl: 52.2 ± 0.3, +29.4 ± 0.3
4-methylphenyl: 53.5 ± 0.4, +28.6 ± 0.4
amino: 49.6 ± 0.3, +33.3 ± 0.4
H: 49.5 ± 0.2, +30.4 ± 0.2
2-thienyl: 53.8 ± 0.6, +27.0 ± 0.6
methoxy: 49.5 ± 0.2, +32.3 ± 0.2
4-pyridyl: 55.0 ± 0.7, +25.5 ± 0.7
fluoromethyl: 51.9 ± 0.4, +29.5 ± 0.4
methyl: 49.2 ± 0.2, +32.3 ± 0.2
propargyl: 50.9 ± 0.3, +33.1 ± 0.3
propynyl: 52.2 ± 0.3, +27.0 ± 0.3
2-furyl: 57.8 ± 0.4, +26.5 ± 0.4
2-hydroxyethyl: 54.2 ± 0.3, +37.2 ± 0.3
carboxymethyl: 56.9 ± 0.3, +42.1 ± 0.3
hydroxy: 50.3 ± 0.2, +36.9 ± 0.2
4-cyanophenyl: 56.1 ± 0.8, +24.8 ± 0.9
mercapto: 51.9 ± 0.4, +24.6 ± 0.4
methylthio: 51.9 ± 0.4, +30.2 ± 0.4
acetoxy: 50.5 ± 0.3, +31.4 ± 0.3
trimethylsilyl: 52.8 ± 0.6, +29.2 ± 0.6
4-chlorophenyl: 54.4 ± 0.8, +27.5 ± 0.8